Isomers, calculated energies in kcal/mol (gas phase, electronic energies; best shapes found; ±0.6 kcal/mol)

| isomer | energy |
|---|---|
| CC1=CC(F)=CC(C)(O)N1 | 0 |
| CC1=NC(C)(O)CC(F)=C1 | 2 |
| CC(=N)/C=C(F)\C=C(\C)O | 13 |
| CC(=N)/C=C(F)\C=C(/C)O | 18 |
| C[C@@H]1C=C(F)[C@H]2O[C@@]2(C)N1 | 26 |

---

| isomer | energy |
|---|---|
| CC(Cl)C(=O)CS | 0 |
| CC(Cl)/C(O)=C/S | 5 |
| C[C@@H](Cl)[C@@]1(O)CS1 | 6 |
| C/C(Cl)=C(/O)CS | 7 |
| CC(Cl)/C(O)=C\S | 8 |
| C[C@@H](Cl)[C@H](O)C=S | 9 |
| [CH2-]/[S+]=C(\O)C(C)Cl | 45 |

---

| isomer | energy |
|---|---|
| SC1=CC(Br)NC1 | 0 |
| S=C1CNCC1Br | 6 |
| SC1=C(Br)CNC1 | 6 |
| C=NC/C(Br)=C/S | 21 |
| C=NC/C(S)=C/Br | 21 |
| C=[NH+]C/C(Br)=C/[S-] | 50 |

---

| isomer | energy |
|---|---|
| CCC1=NC/C1=N\C | 0 |
| C=NC1=C(CC)NC1 | 9 |
| C=NC(=C=NC)CC | 11 |
| CCC1=NC=C1NC | 36 |

---

| isomer | energy |
|---|---|
| C=C(Cl)C(=O)CC(C)=O | 0 |
| C=C(O)CC(=O)C(=C)Cl | 11 |
| C=C1CC(O)(C(=C)Cl)O1 | 25 |

---

| isomer | energy |
|---|---|
| C[C@@]12CCN[C@]1(C)S2 | 0 |
| CC1=CCNC1(C)S | 3 |
| CC1=CC[NH2+]C1(C)[S-] | 20 |
| C=C(S)/C(C)=C\CN | 21 |

---

| isomer | energy |
|---|---|
| CC1=C[C@H]2CC(=O)[C@@](S)(C1)C2 | 0 |
| C=C1O[C@@]2(C)C=CC[C@]1(S)C2 | 18 |
| C=C1OC(C)(/C=C\C)CC1=S | 33 |
| C#C[C@]1(S)CC=C[C@](C)(O)C1 | 45 |

---

| isomer | energy |
|---|---|
| SCN=C=CCl | 0 |
| ClC1=NC[SH+][CH-]1 | 13 |
| SCN1C=C1Cl | 47 |
| [S-]C[NH+]1C=C1Cl | 69 |

---

| isomer | energy |
|---|---|
| CC1=CCCC1O | 0 |
| CC1=CCOC1C | 7 |
| CC1=CCOCC1 | 7 |
| C/C=C(C)\C=C\O | 12 |
| C=C/C(C)=C\CO | 18 |
| CC1=CCC1CO | 27 |
| C=C[C@@H](C)[C@H]1CO1 | 33 |

---

| isomer | energy |
|---|---|
| C=C(C)NC(=C=O)C(C)=O | 0 |
| C=C1C[C@@]2(C)O[C@@]2(C=O)N1 | 4 |
| C=C1CC(C)(O)C(=C=O)N1 | 6 |
| C=C(CC(C)=O)NC=C=O | 8 |
| C[C@@]1(O)C[C@H]2CN2C1=C=O | 22 |